Easiest reactions found, calculated (gas phase, electronic energies; products apart; machine-learned potential, ±0.6 kcal/mol)

NB1CCCC1(N)CCl
- C=C(N)CCCB(N)Cl: Ea = 36.9 kcal/mol   ΔE = -17.3 kcal/mol
- Cl.N=C1CCCB(N)C1: Ea = 39.8 kcal/mol   ΔE = +3.5 kcal/mol  (loss of hydrogen chloride)
- C=CCC(N)(BN)CCl: Ea = 65.3 kcal/mol   ΔE = +23.3 kcal/mol
- NB1CCCC1([NH3+])[CH-]Cl: Ea = 67.0 kcal/mol   ΔE = +62.4 kcal/mol  ([1,3] hydrogen shift)
- NBCC/C=C(\N)CCl: Ea = 70.3 kcal/mol   ΔE = +17.7 kcal/mol
- NBCC/C=C(/N)CCl: Ea = 70.4 kcal/mol   ΔE = +20.0 kcal/mol
- CCCC(N)(B=N)CCl: Ea = 78.1 kcal/mol   ΔE = +27.4 kcal/mol
- N=BCCCC(N)CCl: Ea = 81.0 kcal/mol   ΔE = +24.5 kcal/mol
- N/B=C/CCC(N)CCl: Ea = 83.7 kcal/mol   ΔE = +44.5 kcal/mol
CC(=C=O)OC(C)NN
- C/C=N\N.CC(=O)C=O: Ea = 34.3 kcal/mol   ΔE = -11.8 kcal/mol
- C=C=C=O.CC(O)NN: Ea = 79.3 kcal/mol   ΔE = +21.6 kcal/mol